Calculated reaction energies (electronic energies, gas phase; relative to separate molecules; products apart, ions in contact; closed-shell steps only; ±3 kJ/mol)

**FCOC#COC=C1CC1**
1. O=C=C(CF)OC=C1CC1; ΔE -160 kJ/mol

---

**C/C(C#CF)=C1\OCC2CN12**
1. CC1=C=C(F)CC2COC1=N2; ΔE -25 kJ/mol
2. C=C1CO/C(=C(\C)C#CF)N1; ΔE -79 kJ/mol
3. CC(C#CF)C1=NCC=CO1; ΔE -86 kJ/mol
4. CC1=C=C(F)[C@H]2[C@H]3CO[C@H]1N23; ΔE 324 kJ/mol

---

**CCC(C)(NC)OC#CCl**
1. C=C(CC)NC.O=C=CCl; ΔE -53 kJ/mol

---

**C=CC/C(=N\C(=O)O)OSC**
1. C=C/C=C(\N=C(O)O)OSC; ΔE 55 kJ/mol
2. C=CCC(=O)NC(=O)O.C=S; ΔE -13 kJ/mol
3. C=CCC(=N)OSC.O=C=O; ΔE -25 kJ/mol
4. C=CC/C(O)=N\C(=O)O.C=S; ΔE 27 kJ/mol
5. CSO[C@@]12C[C@@H](C1)OC(O)=N2; ΔE 61 kJ/mol
6. CSO[C@]12C[C@H]1COC(O)=N2; ΔE 81 kJ/mol

---

**C=NC(=C)F.FCCC1=NN(F)O1**
1. FCCC12CC(F)=NCN1N(F)O2; ΔE -176 kJ/mol

---

**C#CC1=NCCC1O**
1. C=C=C=NCCC=O; ΔE 76 kJ/mol
2. C#CC1=CCC=N1.O; ΔE 36 kJ/mol
3. C#CC1=NCC=C1.O; ΔE 30 kJ/mol
4. C#C[C@]12NCC[C@H]1O2; ΔE 67 kJ/mol
5. C=C1OC2CCN=C12; ΔE 45 kJ/mol
6. C#C/C(C=O)=N/CC; ΔE 64 kJ/mol
7. C#C/C=N/CCC=O; ΔE 55 kJ/mol

---

**CC(C)NC(C)(O)[SiH3]**
1. CC(=O)[SiH3].CC(C)N; ΔE 42 kJ/mol
2. C/C([SiH3])=N/C(C)C.O; ΔE 24 kJ/mol
3. CC(C)N[SiH2]C(C)O; ΔE -94 kJ/mol
4. CC(=[SiH2])NC(C)C.O; ΔE 108 kJ/mol
5. [CH2-]C(O)([SiH3])[NH2+]C(C)C; ΔE 249 kJ/mol
6. C.CC(C)/N=C(/O)[SiH3]; ΔE 9 kJ/mol
7. C.CC(C)/N=C(\O)[SiH3]; ΔE 23 kJ/mol
8. C.C/C=N/C(C)(O)[SiH3]; ΔE 46 kJ/mol

---

**C[C@@]1(Cl)CNN[C@]1(C)S**
1. CC1=NNCC1(C)Cl.S; ΔE 14 kJ/mol
2. C[C@@]1(Cl)CN[NH2+][C@]1(C)[S-]; ΔE 83 kJ/mol
3. CC1=CNNC1(C)S.Cl; ΔE 52 kJ/mol
4. C[C@@H]1[C@H](Cl)NN[C@]1(C)S; ΔE -7 kJ/mol
5. CC(=S)NNCC(C)Cl; ΔE -16 kJ/mol
6. CC1=CN[NH2+]C1(C)S.[Cl-]; ΔE 48 kJ/mol

---

**C=C1OCC/C1=C(/N)CS**
1. CC1=C(C(=N)CS)CCO1; ΔE -13 kJ/mol

---

**CC1CC(=O)C(C#N)=C1CN**
1. CC1CC(=O)C(=C=N)/C1=C/N; ΔE 89 kJ/mol
2. C=C(C)C(CN)C(=C=O)C#N; ΔE 120 kJ/mol
3. CC1C=C(O)C(C#N)=C1CN; ΔE 55 kJ/mol
4. CC(C)=C(CN)C(=C=O)C#N; ΔE 119 kJ/mol

---

**CCC(=C=NC)CF**
1. C=C(CC)/C(F)=N/C; ΔE -79 kJ/mol
2. C=C.CNC#CCF; ΔE 177 kJ/mol
3. CNC1=C(CF)C1C; ΔE 107 kJ/mol

---

**C1=CPOC1.CB(S)C(C)C**
1. CB(SC1CCOP1)C(C)C; ΔE -90 kJ/mol